Calculated reactions (electronic energies, gas phase; closed-shell steps only; machine-learned potential)

C=C([O-])CB(O)O
→ C=C(O)CB([O-])O: activation energy 12 ± 2 kJ/mol
→ C=C1C[B-](O)(O)O1: activation energy 62 ± 2 kJ/mol
→ C=C(O)C=[B-](O)O: activation energy 202 ± 2 kJ/mol
→ [CH-]=C(O)CB(O)O: activation energy 276 ± 2 kJ/mol

C=C(C)[O-]
→ C=C([CH2-])O: activation energy 207 ± 1 kJ/mol
→ [CH-]=C(C)O: activation energy 257 ± 1 kJ/mol
→ C.C#C[O-]: activation energy 271 ± 1 kJ/mol

C=C([O-])CC1CO1
→ C=C1CC([O-])CO1: activation energy 94 ± 1 kJ/mol
→ C=C=O.C=CC[O-]: activation energy 146 ± 1 kJ/mol
→ C=C(O)/C=C/C[O-]: activation energy 200 ± 1 kJ/mol
→ C=C(O)CC1[CH-]O1: activation energy 236 ± 1 kJ/mol
→ C=C1C[CH-]OCO1: activation energy 282 ± 1 kJ/mol

C=C([O-])CCCO
→ CC1([O-])CCCO1: activation energy 75 ± 1 kJ/mol
→ C=C1CCCO1.[OH-]: activation energy 198 ± 1 kJ/mol
→ C=C(O)[CH-]CCO: activation energy 228 ± 1 kJ/mol
→ [CH-]=C(O)CCCO: activation energy 303 ± 1 kJ/mol
→ C=CCC(=C)[O-].O: activation energy 342 ± 1 kJ/mol

C=CCC/C([O-])=C\N
→ [CH2-]/C=C\C/C(O)=C\N: activation energy 81 ± 2 kJ/mol
→ [CH2-]/C=C/C/C(O)=C\N: activation energy 83 ± 2 kJ/mol
→ C=CCO/C([CH2-])=C/N: activation energy 213 ± 2 kJ/mol
→ [CH-]=CCC/C(O)=C\N: activation energy 215 ± 2 kJ/mol
→ C=CCC/C(O)=[C-]\N: activation energy 242 ± 3 kJ/mol
→ C=CO/C(=C/N)C[CH2-]: activation energy 266 ± 9 kJ/mol

C=C([O-])CCl
→ C=C1CO1.[Cl-]: activation energy 65 ± 1 kJ/mol
→ O=C1CC1.[Cl-]: activation energy 94 ± 1 kJ/mol
→ C=C(O)[CH-]Cl: activation energy 187 ± 2 kJ/mol
→ C#C[O-].CCl: activation energy 229 ± 2 kJ/mol
→ C/C([O-])=C/Cl: activation energy 229 ± 2 kJ/mol
→ [CH-]=C(O)CCl: activation energy 262 ± 2 kJ/mol
→ C=CC=O.[Cl-]: activation energy 409 ± 2 kJ/mol

C/C([O-])=C/S
→ C/C(O)=C/[S-]: activation energy 7 ± 1 kJ/mol
→ [CH2-]/C(O)=C/S: activation energy 217 ± 2 kJ/mol
→ CC=C=O.[SH-]: activation energy 271 ± 2 kJ/mol
→ C/C(O)=[C-]/S: activation energy 371 ± 2 kJ/mol

C=C([O-])Cc1ccc(OC)cc1
→ C=C(O)[CH-]c1ccc(OC)cc1: activation energy 175 ± 2 kJ/mol
→ [CH-]=C(O)Cc1ccc(OC)cc1: activation energy 261 ± 2 kJ/mol
→ C=C(O)Cc1c[c-]c(OC)cc1: activation energy 308 ± 2 kJ/mol

CC#C/C=C(/C)[O-]
→ Cc1[c-]cc(C)o1: activation energy 106 ± 1 kJ/mol
→ C=C=[C-]/C=C(/C)O: activation energy 166 ± 1 kJ/mol
→ C=C(O)C=C=[C-]C: activation energy 218 ± 1 kJ/mol
→ C.CC#CC#C[O-]: activation energy 308 ± 1 kJ/mol

C/C([O-])=C/c1ccco1
→ CC(=O)C=C=C/C=C\[O-]: activation energy 130 ± 2 kJ/mol
→ C=C(O)[CH-]c1ccco1: activation energy 242 ± 2 kJ/mol
→ CC1=C[C-]2C=CC(O1)O2: activation energy 308 ± 2 kJ/mol
→ C/C(O)=C/c1c[c-]co1: activation energy 386 ± 2 kJ/mol
→ C/C(O)=[C-]/c1ccco1: activation energy 429 ± 2 kJ/mol

C/C=C(/[O-])CS(C)(=O)=O
→ C=S(=O)([O-])C/C(O)=C\C: activation energy 50 ± 3 kJ/mol
→ C/C=C(/O)C=S(C)(=O)[O-]: activation energy 149 ± 3 kJ/mol
→ C/[C-]=C(/O)CS(C)(=O)=O: activation energy 249 ± 3 kJ/mol
→ C=S(=O)(O)C/C([O-])=C\C: activation energy 264 ± 3 kJ/mol
→ C/C=C(\CS(=O)[O-])OC: activation energy 268 ± 4 kJ/mol

[O-]/C(=C\CCO)CO
→ OC[CH-]/C=C(\O)CO: activation energy 243 ± 1 kJ/mol
→ O[CH-]/C(O)=C/CCO: activation energy 257 ± 1 kJ/mol
→ OCC1=CCCO1.[OH-]: activation energy 356 ± 1 kJ/mol
→ OCC/C=C1/CO1.[OH-]: activation energy 368 ± 1 kJ/mol
→ C=O.[O-]/C=C\CCO: activation energy 395 ± 1 kJ/mol